Loss of hydrogen chloride, calculated reaction energy and barrier (gas phase, no zero-point energy; products apart; from a machine-learned potential, ±3 kJ/mol)

reaction energy, barrier in kJ/mol
C[C@]1(O)CCN[C@@]1(Cl)C(=O)O | CC1(O)CCN=C1C(=O)O.Cl | 62 | 99
C[C@H]1C[C@H](Cl)[C@@H]1NCCl | C=N[C@@H]1[C@@H](C)C[C@@H]1Cl.Cl | 81 | 120
CC[C@](C)(Cl)CSC[C@@H](N)Cl | CCC(C)(Cl)CSCC=N.Cl | 78 | 123
C/C(F)=C(/CO)C(=O)Cl | C=C(F)C(=C=O)CO.Cl | 119 | 192
CC[C@](C)(Cl)CSC[C@@H](N)Cl | C=C(CC)CSCC(N)Cl.Cl | 92 | 215
CC[Si@](C)(CN)[C@H](C)Cl | C=C[Si](C)(CC)CN.Cl | 86 | 227